Calculated barriers (electronic energies, gas phase; relative to separate molecules; closed-shell steps only; machine-learned potential)

reaction, barrier (kcal/mol)
F[C@H]1CO[C@@H]1Br.NSC(N)=C=O -> NS[C@@](N)(C(=O)Br)[C@H]1OC[C@@H]1F | 37.1 ± 0.8
F[C@H]1CO[C@@H]1Br.NSC(N)=C=O -> NSC(=C=O)N[C@H](Br)[C@@H](F)CO | 62.6 ± 0.8
C#CC(C)/C(C=O)=N/C -> C=N[C@]1(C=O)C(=C)[C@@H]1C | 47.4 ± 0.6
C#CC(C)/C(C=O)=N/C -> C=N[C@]1(C=O)C(=C)[C@H]1C | 51.1 ± 0.6
C#CC(C)/C(C=O)=N/C -> C#C/C(C)=C(\C=O)NC | 59.3 ± 0.6
CC(C)(CBr)C1CCO1 -> C=C.CC(C)(C=O)CBr | 63.9 ± 0.6
CC(C)(CBr)C1CCO1 -> C=CC(C)(C)CBr.C=O | 64.3 ± 0.6
CC(C)(CBr)C1CCO1 -> CC(C)(/C=C/CO)CBr | 88.5 ± 0.6
CC(C)(CBr)C1CCO1 -> CC1(C)OCCC1CBr | 88.5 ± 0.6
CC(C)(CBr)C1CCO1 -> C=CC(O)C(C)(C)CBr | 98.2 ± 0.6
CCSN(N)C=O -> CC=S.[NH3+]/N=C\[O-] | 41.0 ± 0.5
CCSN(N)C=O -> NN1SCCC1O | 83.3 ± 0.5
CCSN(N)C=O -> CCSN=N.[C-]#[O+].[H][H] | 86.0 ± 0.5
Cn1[c-][n+](C)cc1C1CC1 -> C/C=C/c1c[n+](C)[c-]n1C | 63.4 ± 0.7
Cn1[c-][n+](C)cc1C1CC1 -> CN1[C]C(C2CC2)N(C)[C]1 | 64.0 ± 0.7
Cn1[c-][n+](C)cc1C1CC1 -> C=C(C)c1c[n+](C)[c-]n1C | 73.4 ± 2.1
CCNCC(=O)CN -> CCN1CC1(O)CN | 60.8 ± 0.6
CCNCC(=O)CN -> C=C(O)CN.CC=N | 64.7 ± 0.6
CCNCC(=O)CN -> CCNC/C(O)=C\N | 70.3 ± 0.6
CCNCC(=O)CN -> C=N.CCNC[C]O | 72.8 ± 0.6
CCNCC(=O)CN -> C=N.CCNC.[C-]#[O+] | 85.8 ± 0.6
O[C@H]1NC[C@H]1S -> NCC(S)C=O | 38.0 ± 0.4
O[C@H]1NC[C@H]1S -> C=CS.N=CO | 63.6 ± 2.0
O[C@H]1NC[C@H]1S -> C=N.O/C=C/S | 68.2 ± 2.1
O[C@H]1NC[C@H]1S -> O=CNCCS | 80.0 ± 0.4
CCC(Cl)[SiH2]S -> CCC(S)[SiH2]Cl | 37.3 ± 0.4
CCC(Cl)[SiH2]S -> CCC[SiH](S)Cl | 49.7 ± 0.4
CCC(Cl)[SiH2]S -> CCC[Cl+][SiH2][S-] | 58.7 ± 0.4
CCC(Cl)[SiH2]S -> CC(CCl)[SiH2]S | 67.6 ± 0.4
CCC(Cl)[SiH2]S -> CC/C=[SiH]/S.Cl | 73.3 ± 2.0
CCC(Cl)[SiH2]S -> ClC1CC[SiH2]1.S | 78.6 ± 0.4
C/C(Cl)=N/N.C/C=N\NCO -> C/C=N\[NH+](CO)/C(C)=N\N.[Cl-] | 25.0 ± 0.8
C/C(Cl)=N/N.C/C=N\NCO -> C=C(Cl)N(N)C(C)NNCO | 46.5 ± 0.8
C[C@H]1CC[C@@](C)([C@@H](N)F)[C@@H]1F -> C[C@H]1CC[C@@](C)(C=N)[C@@H]1F.F | 43.7 ± 0.8
O=C1CC2(N1)SCC2=O -> C=C1SCC1=O.N=C=O | 43.3 ± 0.7
O=C1CC2(N1)SCC2=O -> O=C1CC(C(=O)CS)=N1 | 44.5 ± 0.6
O=C1CC2(N1)SCC2=O -> O=C1C[C@]2(N1)O[C@]21CS1 | 49.6 ± 0.6
O=C1CC2(N1)SCC2=O -> C=C=O.O=C1CC(=S)N1 | 52.6 ± 0.6
O=C1CC2(N1)SCC2=O -> N=C1CC(=O)SCC1=O | 56.5 ± 0.6
O=C1CC2(N1)SCC2=O -> O=C1C=C(C(=O)CS)N1 | 58.1 ± 0.6
O=C1CC2(N1)SCC2=O -> O=C1CSC12CC(O)=N2 | 64.6 ± 0.6
O=C1CC2(N1)SCC2=O -> CC1(N=C=O)SCC1=O | 101.4 ± 0.6
C=C1OC2CCN12 -> C1=NCC1.C=C=O | 32.2 ± 0.5
C=C1OC2CCN12 -> C=C=NCCC=O | 44.0 ± 0.5